Lowest calculated barriers found (gas phase, electronic energies; reactants and products apart; ±0.6 kcal/mol)

reactant: C=CC(C)=C=C(C)SS
product: C=C/C(C)=C/C(C)=S=S
barrier: 21.0 kcal/mol
reaction energy: -13.2 kcal/mol

reactant: C=CC(C)=C=C(C)SS
product: C=CC(C)C1=C(C)S1=S
barrier: 34.9 kcal/mol
reaction energy: 17.3 kcal/mol

reactant: C=CC(C)=C=C(C)SS
product: CC1=CC/C1=C(/C)SS
barrier: 35.9 kcal/mol
reaction energy: -5.5 kcal/mol

reactant: C=CC(C)=C=C(C)SS
product: C=C(SS)C1=C(C)C1C
barrier: 63.0 kcal/mol
reaction energy: 17.0 kcal/mol

reactant: C=CC(C)=C=C(C)SS
product: C#C.CC#CC(C)SS
barrier: 75.4 kcal/mol
reaction energy: 44.0 kcal/mol

reactant: C=CC(C)=C=C(C)SS
product: CC/C=C(/C)C#CSS
barrier: 81.7 kcal/mol
reaction energy: 3.5 kcal/mol

reactant: C#CC12CN1S2.[C]1OC2NN12
product: C1=C([C@]23CN2S3)[C@]12O[C@H]1NN12
barrier: 8.2 kcal/mol
reaction energy: -60.3 kcal/mol

reactant: C#CC12CN1S2.[C]1OC2NN12
product: C1=NN1/C=C/C12CN1S2.[C-]#[O+]
barrier: 28.3 kcal/mol
reaction energy: -88.7 kcal/mol